Computed reactant, transition state and product (electronic energies, gas phase; from a machine-learned potential, ±0.7 kcal/mol)

CO[C@]1(C)C=C[C@]1(C)PN → CO/C(C)=C/C=C(/C)PN (ring opening)

Start (Å)
C 1.260 -1.921 -1.578
O 1.514 -0.928 -0.602
C 0.522 -0.770 0.410
C 1.254 -0.809 1.733
C -0.738 -1.611 0.329
C -1.548 -0.554 0.202
C -0.439 0.480 0.179
C -0.499 1.537 1.269
P -0.125 1.170 -1.525
N -1.155 2.519 -1.662
H 2.093 -1.878 -2.275
H 0.334 -1.732 -2.120
H 1.224 -2.918 -1.130
H 2.026 -0.040 1.752
H 0.579 -0.661 2.573
H 1.738 -1.779 1.840
H -0.906 -2.677 0.400
H -2.625 -0.447 0.166
H -1.293 2.256 1.063
H -0.718 1.094 2.241
H 0.442 2.084 1.342
H 1.049 1.862 -1.159
H -2.004 2.356 -2.176
H -1.305 3.136 -0.880

Saddle point (Å), 19.7 kcal/mol above the start
C 1.346 -1.995 -1.779
O 1.707 -1.325 -0.575
C 0.705 -1.033 0.300
C 1.336 -0.688 1.623
C -0.595 -1.665 0.211
C -1.465 -0.663 0.509
C -0.739 0.573 0.368
C -0.872 1.652 1.413
P -0.181 1.058 -1.288
N -0.999 2.496 -1.720
H 2.176 -1.855 -2.464
H 0.440 -1.562 -2.202
H 1.204 -3.059 -1.592
H 1.994 0.175 1.518
H 0.581 -0.477 2.373
H 1.946 -1.532 1.951
H -0.788 -2.694 -0.063
H -2.480 -0.755 0.878
H -1.461 2.500 1.054
H -1.339 1.280 2.325
H 0.115 2.040 1.677
H 1.006 1.706 -0.872
H -1.870 2.348 -2.205
H -1.084 3.245 -1.052

Product (Å), -15.2 kcal/mol from the start
C 1.103 -3.159 -1.725
O 1.832 -2.254 -0.921
C 1.120 -1.375 -0.166
C 2.058 -0.498 0.592
C -0.223 -1.358 -0.095
C -1.022 -0.418 0.695
C -0.991 0.927 0.655
C -1.868 1.732 1.574
P 0.072 1.804 -0.556
N -0.746 3.256 -0.902
H 1.842 -3.729 -2.279
H 0.450 -2.628 -2.419
H 0.505 -3.835 -1.112
H 2.567 0.192 -0.082
H 1.533 0.072 1.353
H 2.817 -1.120 1.066
H -0.782 -2.131 -0.607
H -1.744 -0.878 1.368
H -2.573 2.349 1.015
H -2.441 1.081 2.233
H -1.270 2.403 2.195
H 0.963 2.343 0.402
H -1.315 3.224 -1.732
H -1.207 3.766 -0.165

Changing bonds at start, saddle and product (Å; atoms numbered as listed): C3–C7 1.59, 2.16, 3.23